Computed reactions and their energies (gas phase, electronic energies; relative to separate molecules; machine-learned potential, ±0.7 kcal/mol)

reaction, reaction energy (kcal/mol)
C=C(CN)NC.FC1O[SiH2]1 -> CN[C@@]1(CN)C[C@H](F)[SiH2]O1 | -56.8
C=C(CN)NC.FC1O[SiH2]1 -> C[NH2+][C-](CN)CC1(F)O[SiH2]1 | 29.7
S[C@@H]1NN2C=CN=C[C@@H]2O1 -> OC1C=NC=CN1NC=S | -6.6
S[C@@H]1NN2C=CN=C[C@@H]2O1 -> S[C@@H]1N[C@H]2N=CC=N[C@H]2O1 | -20.1
S[C@@H]1NN2C=CN=C[C@@H]2O1 -> [S-][C@@H]1[NH2+]N2C=CN=C[C@@H]2O1 | 26.6